Calculated reactions, lowest barriers found (gas phase, electronic energies; products apart; machine-learned potential)

Start: C=C(O)/N=C(/Cl)[SiH2]ON
* NO[Si@@H]1CC(O)=N[C@@H]1Cl, Ea = 164 ± 3 kJ/mol   ΔE = -133 ± 3 kJ/mol

Start: C=C1CCP(C)C1OC
* C=O.CC1=CP(C)CC1, Ea = 197 ± 3 kJ/mol   ΔE = 17 ± 3 kJ/mol  (loss of formaldehyde)
* CCC1(C=O)CCP1C, Ea = 353 ± 3 kJ/mol   ΔE = -39 ± 3 kJ/mol

Start: C/C=N/C/C(=C\N)N=S
* C/C=N/CC1=NSC1N, Ea = 45 ± 9 kJ/mol   ΔE = -2 ± 9 kJ/mol  (ring closure (ring of 4))
* C=NC(C)SN=C=CN, Ea = 183 ± 9 kJ/mol   ΔE = 75 ± 9 kJ/mol  ([3,3] sigmatropic shift)
* CC1=NCC(CN)=NS1, Ea = 248 ± 9 kJ/mol   ΔE = -112 ± 9 kJ/mol

Start: N[C@@H]1CC(=O)[C@@H]1CO
* C=C(O)C(C=N)CO, Ea = 123 ± 2 kJ/mol   ΔE = 9 ± 2 kJ/mol
* C=C1C(=O)CC1N.O, Ea = 270 ± 2 kJ/mol   ΔE = 60 ± 2 kJ/mol  (loss of water)